Isomers, calculated energies in kJ/mol (gas phase, no zero-point energy; best shapes found; ±2 kJ/mol)

CCCCC(C)Cl ≈ CCCC(Cl)CC < CCCC(C)CCl
0, 0, 7

---

[SiH3]N1CCCS1 < [SiH3]NCCC=S < C=CCSN[SiH3] < [CH2-][N+](=[SiH2])SCC
0, 23, 33, 201

---

Cc1cc[nH]c1 < CC1=CC=NC1 < CC1C=CN=C1 < C=C1C=CNC1 < CC1=C[C]NC1
0, 54, 75, 92, 199

---

C/C=C1/CN(C)C(=N)O1 < CCCC(=O)N=C=NC < CCC(=O)CN(C)C#N < CC/C(O)=C/N(C)C#N
0, 2, 24, 54

---

C=C(Cl)OB(O)O < O=C(Cl)CB(O)O < OB(O)/C=C(\O)Cl
0, 2, 56

---

C[C@@H]1C[C@@H](CS)CN1C < CC(C)N(C)C/C=C/S < CC1C[C-](CS)C[NH+]1C
0, 82, 279

---

CC(CCl)C(=O)Cl < CC(Cl)C(=O)CCl < C/C(CCl)=C(\O)Cl < C/C(CCl)=C(/O)Cl
0, 37, 71, 72

---

C=C=N/C(C)=C\C=C < C#C/N=C(C)/C=C/C < C=C=CC(C)N=C=C < C#CN1C(C)=CC1C
0, 32, 81, 117

---

CS[C@@H]1CCO[C@H]1C < C=C[C@@H](SC)[C@H](C)O < CSC1[C@H](C)O[C@H]1C
0, 36, 61

---

CC(=O)CSC(=O)F < CC(=O)COC(F)=S < CC1=COC(F)(S)O1 < C=C1COC(F)(S)O1 < C=C(C)OSC(=O)F < C=C(O)COC(F)=S < C/C(O)=C\OC(F)=S
0, 80, 107, 115, 122, 125, 129